Computed reactions, easiest found (electronic energies, gas phase; relative to separate molecules; ±0.8 kcal/mol)

reactant: C=CC(=C)C.CC(=N)CCO
product: C=CC(C)(C)NC(=C)CCO
barrier: 45.9 kcal/mol
reaction energy: -4.6 kcal/mol

reactant: C=CC(=C)C.CC(=N)CCO
product: C=C(CCO)NC(C)C(=C)C
barrier: 46.5 kcal/mol
reaction energy: -8.6 kcal/mol

reactant: C=CC(=C)C.CC(=N)CCO
product: C=C(C)CCNC(=C)CCO
barrier: 48.5 kcal/mol
reaction energy: -6.3 kcal/mol